Calculated relative energies of isomers, kcal/mol (gas phase, electronic energies; best shapes found)

| isomer | energy |
|---|---|
| C=NC(=S)/C=C/N=N/C | 0.0 |
| C=NC(=S)/C=C\N=N\C | 4.4 ± 0.6 |
| C=NC1=C/C(=N\NC)S1 | 7.0 ± 0.6 |
| C=NC1=CC(/N=N/C)S1 | 9.4 ± 0.6 |

| isomer | energy |
|---|---|
| C=NC(=[NH2+])OP(O)/N=C\[O-] | 0.0 |
| NC1=NCP(O)N(C=O)O1 | 33.7 ± 0.7 |
| N=C1NCP(O)N(C=O)O1 | 36.6 ± 0.7 |
| [NH2+]=C1NCP([O-])N(C=O)O1 | 47.8 ± 0.7 |
| N/C(=N/CP=O)O/N=C\O | 60.5 ± 0.7 |

| isomer | energy |
|---|---|
| C[SiH2][C@@H]1N=C(N(C)O)[C@@H]2CP12 | 0.0 |
| C=C1PC([SiH2]C)N=C1N(C)O | 5.9 ± 0.8 |
| C#C/C(=N\C(P)[SiH2]C)N(C)O | 44.9 ± 0.8 |
| C[SiH2]/C=N/C(=C=CP)N(C)O | 52.5 ± 0.8 |
| C=C=C([N-]C(P)[SiH2]C)[N+](C)=O | 82.4 ± 2.2 |

| isomer | energy |
|---|---|
| [O-]C1=C=[NH+]CN=C1 | 0.0 |
| [O-]C1=C=NC[NH+]=C1 | 13.0 ± 2.1 |
| C1=NCNC2OC=12 | 50.2 ± 0.5 |

| isomer | energy |
|---|---|
| CC1(C)C[SiH](O)[NH+]1[S-] | 0.0 |
| CC1(C)C[SiH2]OSN1 | 9.5 ± 2.1 |
| CC1(C)C[N+]1([S-])[SiH2]O | 20.6 ± 2.1 |
| CC(C)(C[SiH2]O)N=S | 27.5 ± 2.1 |
| CC1(C[SiH2]O)C[NH+]1[S-] | 32.8 ± 2.1 |

| isomer | energy |
|---|---|
| C[C@@H]1C[C@@H](O)P(C)C1 | 0.0 |
| CP[C@@H]1C[C@H](C)CO1 | 11.8 ± 0.6 |
| C=C(C)CC(O)PC | 18.8 ± 0.6 |
| C=C(C)CC=[PH](C)O | 22.9 ± 0.6 |

| isomer | energy |
|---|---|
| CN/C=C(/Br)C=O | 0.0 |
| CN/C=C(\Br)C=O | 0.6 ± 0.5 |
| C/[NH+]=C/C([O-])=C\Br | 25.1 ± 0.5 |
| C/[NH+]=C\C([O-])=C/Br | 32.8 ± 0.5 |
| CN/C=C1\OC1Br | 43.8 ± 0.5 |
| CN[C][C@@H]1O[C@H]1Br | 63.0 ± 0.5 |

| isomer | energy |
|---|---|
| C/C(C(=N)Br)=C1/CCC1C | 0.0 |
| CC1=C(Br)N[C@@]12CC[C@@H]2C | 19.4 ± 0.7 |
| C[C@H]1CC[C@@]12N1[C@H](Br)[C@@]12C | 33.7 ± 0.7 |
| C[C@H]1CC[C@@]12N1[C@@H](Br)[C@]12C | 33.8 ± 0.7 |
| CCCCC1=NC(Br)=C1C | 37.1 ± 0.7 |

| isomer | energy |
|---|---|
| CCN(CC)C(=N)C(C)F | 0.0 |
| CCN(CC)C(=N)CCF | 1.7 ± 0.7 |
| CCN(CC)/C(N)=C/CF | 9.8 ± 0.7 |

| isomer | energy |
|---|---|
| CC(/C=C\N)OC=O | 0.0 |
| CC(CC=N)OC=O | 2.4 ± 0.6 |
| C[C@@H]1C=CN[C@H](O)O1 | 7.2 ± 0.6 |
| CC(O)/C=C\N=C\O | 13.6 ± 0.6 |